Calculated reactions and barriers (gas phase, electronic energies; ±0.4 kcal/mol)

CC(/C=[CH:1]/S)=[CH2:2] → CC1=C[CH:1](S)[CH2:2]1 (ring closure (ring of 4)): formed C1–C2; barrier 40.6 kcal/mol, energy change 9.9 kcal/mol

C=C(C)/[CH:1]=C/[SH:2] → C=C(C)[CH2:1]C=[S:2] ([1,3] hydrogen shift): broken S2–H3; formed C1–H3; barrier 59.3 kcal/mol, energy change 3.7 kcal/mol

CC(/C=[CH:1]/S)=[CH2:2] → CC(=C[C:1]S)[CH3:2] ([1,4] hydrogen shift): broken C1–H3; formed C2–H3; barrier 61.5 kcal/mol, energy change 39.6 kcal/mol